Lowest calculated barriers found (electronic energies, gas phase; reactants and products apart; from a machine-learned potential)

reactant: CC(O)/N=N/CS
product: CC(O)/N=[NH+]/C[S-]
reaction energy: 24.5 ± 0.5 kcal/mol
barrier: 35.9 ± 0.5 kcal/mol

reactant: CC(O)/N=N/CS
product: C/C(O)=[NH+]/[N-]CS
reaction energy: 9.6 ± 0.5 kcal/mol
barrier: 48.8 ± 0.5 kcal/mol

reactant: CC(O)/N=N/CS
product: CC(O)N/N=C/S
reaction energy: -3.4 ± 0.5 kcal/mol
barrier: 63.3 ± 0.5 kcal/mol

reactant: CC(O)/N=N/CS
product: C/C(O)=N\NCS
reaction energy: -9.0 ± 0.5 kcal/mol
barrier: 68.7 ± 0.5 kcal/mol

---

reactant: C=NNSC=S.C=N[C@]12C[C@H]1O2
product: S=CS/N=N/CCN[C@]12C[C@H]1O2
reaction energy: -21.6 ± 0.8 kcal/mol
barrier: 25.9 ± 0.9 kcal/mol

---

reactant: CSC(=O)C=S.C[C@]1(Br)N[C@@H]1O
product: CS/C(O)=C/SO[C@H]1N[C@]1(C)Br
reaction energy: 2.3 ± 0.8 kcal/mol
barrier: 21.5 ± 0.9 kcal/mol

reactant: CSC(=O)C=S.C[C@]1(Br)N[C@@H]1O
product: CS.C[C@]1(Br)N[C@@H]1OC(=O)C=S
reaction energy: 0.5 ± 0.8 kcal/mol
barrier: 40.7 ± 0.9 kcal/mol

---

reactant: C=C(CF)CO/C=C/B(O)O
product: C=C(CF)CC(C=O)B(O)O
reaction energy: -9.0 ± 0.8 kcal/mol
barrier: 36.2 ± 0.8 kcal/mol

reactant: C=C(CF)CO/C=C/B(O)O
product: C=C(C)CF.O=C=CB(O)O
reaction energy: -1.9 ± 0.8 kcal/mol
barrier: 52.1 ± 0.8 kcal/mol

reactant: C=C(CF)CO/C=C/B(O)O
product: C=C(/C=[O+]/CC=[B-](O)O)CF
reaction energy: 54.3 ± 2.1 kcal/mol
barrier: 78.8 ± 2.1 kcal/mol

---

reactant: CC(C)C1(S)CO1
product: CC(C)C(=S)CO
reaction energy: -11.2 ± 0.5 kcal/mol
barrier: 34.5 ± 0.5 kcal/mol

reactant: CC(C)C1(S)CO1
product: CC(C)C(S)C=O
reaction energy: -19.8 ± 0.5 kcal/mol
barrier: 48.5 ± 2.1 kcal/mol

reactant: CC(C)C1(S)CO1
product: CC(C)=C(S)CO
reaction energy: -11.1 ± 0.5 kcal/mol
barrier: 57.5 ± 0.5 kcal/mol

reactant: CC(C)C1(S)CO1
product: COC(=S)C(C)C
reaction energy: -19.0 ± 0.5 kcal/mol
barrier: 64.2 ± 0.5 kcal/mol

reactant: CC(C)C1(S)CO1
product: CC(C)=C1CO1.S
reaction energy: 28.4 ± 0.5 kcal/mol
barrier: 72.0 ± 0.5 kcal/mol

reactant: CC(C)C1(S)CO1
product: CCC.S=C1CO1
reaction energy: 22.2 ± 0.5 kcal/mol
barrier: 85.1 ± 0.5 kcal/mol

---

reactant: C=C(CO/C=C\Oc1ccccc1)B(O)O
product: C=C(CC(C=O)Oc1ccccc1)B(O)O
reaction energy: -18.7 ± 1.1 kcal/mol
barrier: 35.8 ± 1.1 kcal/mol